Loss of hydrogen cyanide, calculated (gas phase, electronic energies; products apart; closed-shell steps only; from a machine-learned potential)

barrier, reaction energy in kJ/mol
- CC1(C#N)C=CN1 → C#N.CC1=CC=N1: 319 ± 2, 215 ± 2
- C=NOCOC#CCC → C#N.CCC#COCO: 234 ± 3, -114 ± 3
- C=NC(C)(CC)CC → C#N.CCC(C)CC: 311 ± 9, 11 ± 2
- C=CO[C@@H](C)[C@H](C#N)CC → C#N.C=CO/C(C)=C\CC: 410 ± 3, 122 ± 3
- C=NC(C)(C)C(=C)C → C#N.CC(C)=C(C)C: 178 ± 2, 6 ± 2
- C=NC(=C)C(C)(O)N(C)CC → C#N.C=CC(C)(O)N(C)CC: 386 ± 9, 26 ± 3